Loss of ethylene: 6 computed examples (gas phase, electronic energies; products apart, ions in contact; closed-shell steps only; from a machine-learned potential, ±0.5 kcal/mol)

barrier, reaction energy in kcal/mol
CC#COCC[SiH3] → C=C.CC([SiH3])=C=O: 38, -18
CCC[C+](C)C → C=C.C[C+](C)C: 38, +22
CCC(=S)C(C)=S → C=C.CC(S)=C=S: 57, +37
CCCC(/C=C/N)=N/N → C=C.C=C(/C=C/N)NN: 63, +36
C=CC(N)(CC)CC → C=C.CCC(=N)CC: 101, +16
CC[C@@H]([SiH3])C[C@@H](C)CO → C=C.CC(CO)CC[SiH3]: 112, +24